Loss of methylamine, calculated barrier (gas phase, no zero-point energy; closed-shell steps only; ±0.6 kcal/mol)

(barrier; kcal/mol)
NCC(O)/C=C/C(N)=O>>CN.NC(=O)/C=C/C=O  97.3
NCC(O)/C=C\CC(=O)O>>CN.O=C/C=C\CC(=O)O  97.5
N=C(N)CC(O)CN>>CN.N=C(N)CC=O  94.8
C=CCC(CC)CNC>>C=CCC(=C)CC.CN  73.4
C=CC(O)CN>>C=CC=O.CN  97.2
CNC1CCC1=S>>CN.S=C1C=CC1  68.2